Dissociation: 10 computed examples (gas phase, electronic energies; products in contact; closed-shell steps only; from a machine-learned potential)

(barrier, reaction energy; kcal/mol)
CC(N=O)[N+](=O)[O-] | C/C=N/[O-].O=[N+]=O | 39.0 ± 2.1 | 28.2 ± 2.1
COC(CSC)N=O | C=[S+]C.CO/C=N/[O-] | 61.4 ± 2.1 | 56.6 ± 2.1
N#Cc1ccc(CC(N=O)[N+](=O)[O-])cc1 | N#Cc1ccc(C/C=N\[O-])cc1.O=[N+]=O | 37.4 ± 2.3 | 26.3 ± 2.3
NC(N)C(=O)C(F)=C=C=S | NC=[NH2+].O=C=C(F)C#C[S-] | 35.2 ± 0.7 | 16.9 ± 0.7
C#CCCC(N=O)S(C)=O | C#CCC/C=N\[O-].C[S+]=O | 30.6 ± 2.1 | 16.4 ± 2.1
C#CCCC(N=O)[N+](=O)[O-] | C#CCC/C=N/[O-].O=[N+]=O | 37.7 ± 2.1 | 28.6 ± 2.1
CC(N)SSCNO | CC=[NH2+].ONCS[S-] | 37.9 ± 0.6 | 37.0 ± 0.6
CN(C)CC(CC(=O)O)N=O | C=C([O-])O.CN(C)CC=[N+]=O | 64.0 ± 2.1 | 59.1 ± 2.1
COC([O-])(OC)OCc1ccncc1 | COC(=O)OC.[O-]Cc1ccncc1 | 7.6 ± 1.0 | 6.1 ± 1.0
C=CC(N)(Br)C#CC | C=CC(=[NH2+])C#CC.[Br-] | 13.8 ± 0.6 | 0.5 ± 0.6